[3,3] sigmatropic shift, calculated (gas phase, electronic energies; closed-shell steps only)

(reaction energy, barrier; kcal/mol)
O=CSN=C=C=S | N#CC(=S)OC=S | -28.1 ± 2.1 | 21.4 ± 2.1
O=C=C1OCC=NS1 | C=CN1SC(=O)C1=O | -27.1 ± 0.6 | 32.0 ± 0.6
C#C[C@@]1(C)[C@H]2C=NN21 | CC1=C=CN2C=CN12 | +8.7 ± 0.6 | 37.5 ± 0.6
O=C1C(=S)OCC=C1O | C=CC1(O)SC(=O)C1=O | +3.4 ± 0.6 | 45.6 ± 0.6
C#CC(S)(CC)CC=O | C=COC=C=C(S)CC | +13.7 ± 0.6 | 48.8 ± 0.6
C#CC1N=C(C)C(=S)N1 | CC1=NC=C=CSC1=N | +24.0 ± 0.6 | 55.3 ± 0.7